Loss of carbon monoxide: 12 computed examples (gas phase, no zero-point energy; products apart; closed-shell steps only; from a machine-learned potential)

barrier, reaction energy in eV
C/C=C1\C(=O)OC1=S → C/C=C1/SC1=O.[C-]#[O+]: 2.26 ± 0.02, 0.82 ± 0.02
CC(C)(C)OC(=O)C#N → CC(C)(C)OC#N.[C-]#[O+]: 3.38 ± 0.03, 0.75 ± 0.03
CC(=O)CCC(F)CN → CCCC(F)CN.[C-]#[O+]: 4.64 ± 0.09, 0.32 ± 0.03
COC(=O)CC(F)C1CC1 → COCC(F)C1CC1.[C-]#[O+]: 4.77 ± 0.03, 1.22 ± 0.03
C[C@@H]1CC[C@@H]1C(=N)C=O → C[C@@H]1CC[C@@H]1[C]N.[C-]#[O+]: 2.66 ± 0.03, 1.67 ± 0.03
CC(=O)C(=O)C(C)(C=N)C=O → CC(=O)C(=O)C1(C)CN1.[C-]#[O+]: 3.27 ± 0.09, 0.56 ± 0.03
COC(=O)C(F)C[Si](C)(C)C → COC(F)C[Si](C)(C)C.[C-]#[O+]: 4.47 ± 0.04, 0.58 ± 0.03
C=C(C(=O)C(C)=O)C(=S)C=O → C=C([C]S)C(=O)C(C)=O.[C-]#[O+]: 2.62 ± 0.04, 2.02 ± 0.03
COC(=O)C(C)F → COC(C)F.[C-]#[O+]: 4.59 ± 0.02, 0.58 ± 0.02
CCOC1(O)COOC1=O → CCOC(=O)COO.[C-]#[O+]: 2.43 ± 0.02, -0.02 ± 0.02
B[C@@H](C)[Si@@H](C)C(=O)F → B[C@@H](C)[Si@@H](C)F.[C-]#[O+]: 0.86 ± 0.02, -1.35 ± 0.02
CC1(C(O)=C=O)CO1 → CC1(C=O)CO1.[C-]#[O+]: 2.72 ± 0.02, -0.73 ± 0.01